Ring opening, calculated barrier (electronic energies, gas phase)

barrier in kcal/mol
- CNNC1=CS1 → CN[NH+]=C=C[S-]: 5.4 ± 0.5
- CC1=C[C@@]2(SN)C[C@@H]12 → CC1=CCC(SN)=C1: 23.6 ± 2.1
- O=C1CCOC2=NCC12 → C=NC1=CC(=O)CCO1: 26.1 ± 0.6
- C=C(N)C1=C(C)CO1 → C=C(C)C(=O)C(=C)N: 28.5 ± 0.6
- NC1(Br)CONS1 → N=[S+]C(N)(Br)C[O-]: 39.2 ± 2.1
- CCCC(C)=C=C1CN1 → C=[NH+][C-]=C=C(C)CCC: 41.4 ± 2.1